Computed reactant, transition state and product (gas phase, electronic energies; from a machine-learned potential, ±2 kJ/mol)

CC1(O)CO[SiH2]C1 → C=C(C)CO[SiH2]O

17
reactant, positions in Å
C 1.4 -1.2 -0.5
C 0.5 -0.1 -0.1
O 1.2 1.2 0.1
C -0.6 0.1 -1.2
O -1.6 1.0 -0.7
Si -1.7 1.0 0.9
C -0.3 -0.2 1.2
H 2.2 -1.3 0.3
H 1.9 -1.0 -1.4
H 0.9 -2.1 -0.6
H 1.6 1.4 -0.8
H -1.0 -0.8 -1.5
H -0.2 0.6 -2.1
H -3.0 0.5 1.4
H -1.5 2.3 1.5
H 0.4 -0.1 2.0
H -0.7 -1.3 1.3

17
transition state, 177 kJ/mol above the reactant
C 1.7 -0.9 -0.4
C 0.3 -0.5 -0.1
O 0.5 1.3 0.4
C -0.6 -0.2 -1.3
O -1.7 0.6 -0.8
Si -1.2 1.2 0.7
C -0.5 -0.7 1.1
H 2.3 -0.9 0.6
H 2.2 -0.4 -1.2
H 1.7 -2.0 -0.7
H 0.8 2.0 -0.2
H -1.0 -1.1 -1.6
H -0.1 0.3 -2.1
H -2.3 1.0 1.8
H -1.3 2.7 0.7
H 0.1 -1.0 2.0
H -1.4 -1.3 0.9

17
product, -80 kJ/mol relative to the reactant
C 1.4 -2.1 -0.2
C 0.2 -1.2 0.1
O -0.4 3.4 -0.6
C 0.1 -0.0 -0.8
O -1.0 0.8 -0.5
Si -1.0 2.2 0.3
C -0.7 -1.5 1.0
H 1.4 -3.0 0.4
H 2.3 -1.5 0.0
H 1.4 -2.4 -1.2
H -0.9 3.7 -1.3
H 0.0 -0.3 -1.8
H 1.0 0.6 -0.7
H -0.0 2.1 1.4
H -2.4 2.5 0.7
H -0.6 -2.4 1.6
H -1.6 -0.9 1.2

Changing bonds at start, saddle and product (Å; atoms numbered as listed): C2-O3 1.43, 1.85, 4.73; Si6-C7 1.87, 2.07, 3.78; O3-Si6 3.02, 1.81, 1.64


CCNC1=C=C=COC1 → C=C(C#CC=O)NCC (ring opening)

18
reactant, positions in Å
C -1.1 2.2 -1.1
C -1.7 0.9 -0.5
N -1.0 0.3 0.6
C 0.2 -0.4 0.3
C 0.7 -0.7 -0.9
C 1.6 -1.6 -1.1
C 2.0 -2.5 -0.2
O 1.7 -2.1 1.1
C 1.1 -0.9 1.4
H -1.7 2.6 -1.9
H -0.1 2.0 -1.4
H -1.1 3.0 -0.3
H -1.9 0.2 -1.3
H -2.7 1.1 -0.1
H -0.9 0.9 1.4
H 2.6 -3.4 -0.2
H 0.5 -1.0 2.3
H 1.9 -0.1 1.6

18
transition state, 34 kJ/mol above the reactant
C -1.4 1.9 -1.2
C -1.7 0.6 -0.4
N -0.8 0.4 0.7
C 0.5 0.0 0.5
C 1.1 -0.3 -0.7
C 1.8 -1.2 -1.0
C 1.8 -2.4 -0.2
O 1.7 -2.2 1.1
C 1.3 -0.6 1.5
H -2.0 2.0 -2.1
H -0.3 1.9 -1.6
H -1.5 2.8 -0.6
H -1.6 -0.2 -1.1
H -2.7 0.7 -0.1
H -0.9 1.2 1.4
H 1.7 -3.4 -0.6
H 0.8 -0.8 2.5
H 2.3 -0.2 1.6

18
product, -209 kJ/mol relative to the reactant
C -0.8 1.5 -1.4
C -1.6 0.5 -0.5
N -1.2 0.6 0.9
C 0.1 0.2 1.2
C 0.7 -0.9 0.5
C 1.2 -1.8 -0.1
C 1.7 -2.9 -0.8
O 2.8 -3.4 -0.6
C 0.9 0.8 2.2
H -1.1 1.4 -2.5
H 0.3 1.3 -1.4
H -1.0 2.5 -1.1
H -1.4 -0.5 -0.9
H -2.6 0.7 -0.6
H -1.4 1.5 1.3
H 1.1 -3.4 -1.6
H 0.5 1.7 2.7
H 1.8 0.4 2.5

Bond lengths, start to saddle to product (Å; atoms in order): O8-C9 1.43, 1.79, 5.42